Calculated reactions, lowest barriers found (electronic energies, gas phase; products apart; closed-shell steps only; machine-learned potential)

S=C=C(NCBr)C1NO1
- Br.C=NC(=C=S)C1NO1: activation energy 119 ± 3 kJ/mol, ΔE 92 ± 3 kJ/mol  (loss of hydrogen bromide)
- S=c1o[nH]cc1NCBr: activation energy 176 ± 3 kJ/mol, ΔE -192 ± 3 kJ/mol  ([1,3] shift of a group)
- NC(=O)C(=C=S)NCBr: activation energy 203 ± 9 kJ/mol, ΔE -282 ± 3 kJ/mol

* * *

O=C1CCCCC1=O
- O=C1CCCC1.[C-]#[O+]: activation energy 244 ± 1 kJ/mol, ΔE 0 ± 1 kJ/mol  (loss of carbon monoxide)
- O=C1CCCC=C1O: activation energy 288 ± 1 kJ/mol, ΔE -21 ± 1 kJ/mol  ([1,3] hydrogen shift)
- C=CCC(=O)C(=C)O: activation energy 308 ± 2 kJ/mol, ΔE 82 ± 1 kJ/mol
- C=CCCC(=O)C=O: activation energy 319 ± 1 kJ/mol, ΔE 94 ± 1 kJ/mol